Isomers, calculated energies in eV (electronic energies, gas phase; best shapes found)

| isomer | energy |
|---|---|
| CCC(F)=C=C(F)B(C)Cl | 0.00 |
| CCC(F)C1=C(F)B1CCl | 1.10 ± 0.03 |
| CCC(F)=C=C(F)BCCl | 1.72 ± 0.03 |

---

| isomer | energy |
|---|---|
| FC(F)(F)C1CS1 | 0.00 |
| C=C(S)C(F)(F)F | 0.15 ± 0.02 |
| FSCC=C(F)F | 1.36 ± 0.02 |

---

| isomer | energy |
|---|---|
| CC1=N[C@](C)(N)[C@@H](Cl)C1 | 0.00 |
| CC1=C[C@H](Cl)[C@@](C)(N)N1 | 0.23 ± 0.03 |
| CC(=N)CC(Cl)C(C)=N | 0.46 ± 0.03 |
| CC(=N)/N=C(/C)CCCl | 0.53 ± 0.03 |
| CC1=C[C@H](Cl)[C@@](C)([NH3+])[N-]1 | 1.83 ± 0.03 |

---

| isomer | energy |
|---|---|
| C=NO[SiH](N)C=O | 0.00 |
| N[Si@H]1C=NO[C@H]1O | 0.70 ± 0.02 |
| C=NO[C@H]1O[Si@H]1N | 0.95 ± 0.02 |
| N[SiH](C=O)/C=N\O | 0.97 ± 0.02 |
| N[SiH](C=O)CN=O | 1.56 ± 0.02 |
| N/[Si](=C\[O-])C[NH+]=O | 2.52 ± 0.09 |